Lowest calculated barriers found (gas phase, electronic energies; products apart)

Reactant: CC(=O)OC1=NSCCC1
Product: C=C=O.O=C1CCCSN1
Barrier: 41 ± 1 kcal/mol
Reaction energy: 25 ± 1 kcal/mol

Reactant: CC(=O)OC1=NSCCC1
Product: C=C.C=C(N=S)OC(C)=O
Barrier: 67 ± 2 kcal/mol
Reaction energy: 65 ± 2 kcal/mol

Reactant: CC(=O)OC1=NSCCC1
Product: CC(=O)CCCSN=C=O
Barrier: 86 ± 1 kcal/mol
Reaction energy: 7 ± 1 kcal/mol

Reactant: CC(=O)OC1=NSCCC1
Product: C=CCC(N=S)OC(C)=O
Barrier: 90 ± 1 kcal/mol
Reaction energy: 41 ± 2 kcal/mol

Reactant: COC1(C)C[SiH2]1
Product: C=C(C)[SiH2]OC
Barrier: 34 ± 1 kcal/mol
Reaction energy: -49 ± 1 kcal/mol

Reactant: COC1(C)C[SiH2]1
Product: CC1=C[SiH2]1.CO
Barrier: 65 ± 1 kcal/mol
Reaction energy: 16 ± 1 kcal/mol

Reactant: COC1(C)C[SiH2]1
Product: C=C1C[SiH2]1.CO
Barrier: 72 ± 1 kcal/mol
Reaction energy: 23 ± 1 kcal/mol

Reactant: C=NC(=[SH+])N=C=C1[BH2-]C1(C)C
Product: C=[NH+]C(=S)N=C=C1[BH2-]C1(C)C
Barrier: 33 ± 1 kcal/mol
Reaction energy: 11 ± 1 kcal/mol

Reactant: C=NC(=[SH+])N=C=C1[BH2-]C1(C)C
Product: BC(C)(C)C#CN1S/C1=N\C
Barrier: 58 ± 2 kcal/mol
Reaction energy: 33 ± 1 kcal/mol

Reactant: C1=CC2CC1=NO2
Product: O=NC1=CC=CC1
Barrier: 6 ± 2 kcal/mol
Reaction energy: -59 ± 2 kcal/mol

Reactant: C1=CC2CC1=NO2
Product: C1=C2C[C@@H]3ON2[C@H]13
Barrier: 43 ± 2 kcal/mol
Reaction energy: 37 ± 2 kcal/mol

Reactant: CC1OCNO1
Product: C=[NH+][O-].CC=O
Barrier: 31 ± 1 kcal/mol
Reaction energy: 23 ± 1 kcal/mol

Reactant: CC1OCNO1
Product: CC=O.NC=O
Barrier: 56 ± 1 kcal/mol
Reaction energy: -39 ± 1 kcal/mol

Reactant: CC1OCNO1
Product: C=COCNO
Barrier: 64 ± 1 kcal/mol
Reaction energy: 16 ± 1 kcal/mol

Reactant: C=C(O)SCC1CNC1=C
Product: C=C1CNC1=C.CC(O)=S
Barrier: 42 ± 1 kcal/mol
Reaction energy: 9 ± 1 kcal/mol

Reactant: C=C(O)SCC1CNC1=C
Product: C=C1NCC1CS.C=C=O
Barrier: 49 ± 1 kcal/mol
Reaction energy: 16 ± 1 kcal/mol

Reactant: C=C(O)SCC1CNC1=C
Product: O=C1CC[C@@H]2NC[C@H]2CS1
Barrier: 49 ± 1 kcal/mol
Reaction energy: -25 ± 1 kcal/mol

Reactant: C=C(O)SCC1CNC1=C
Product: C=C1NCC1CSC(C)=O
Barrier: 51 ± 1 kcal/mol
Reaction energy: -19 ± 1 kcal/mol

Reactant: C=C(O)SCC1CNC1=C
Product: C=C(O)SCC1CCC1=N
Barrier: 57 ± 2 kcal/mol
Reaction energy: -11 ± 1 kcal/mol

Reactant: C=C(O)SCC1CNC1=C
Product: OC1CCC2=C(CN2)CS1
Barrier: 59 ± 1 kcal/mol
Reaction energy: -9 ± 1 kcal/mol